Computed barriers for different R in [R]C=CC(C)=O with hydrogen bromide (addition) (electronic energies, gas phase; relative to separate molecules; lowest routes found; from a machine-learned potential, ±0.5 kcal/mol)

R = chloro: Br.CC(=O)/C=C/Cl → CC(O)(Br)/C=C/Cl

| R | barrier relative to R = H (kcal/mol) | reaction energy (kcal/mol) |
|---|---|---|
| chloro | +0.1 | -6.5 |
| methyl | -1.8 | -7.5 |
| nitro | +1.8 | -9.8 |
| H | 0.0 | -8.3 |
| trifluoromethyl | +2.8 | -9.2 |
(R = H: 17.5 kcal/mol)